Computed activation energies (electronic energies, gas phase; relative to separate molecules; from a machine-learned potential, ±0.6 kcal/mol)

Start: C=CO.CC(=O)OCS

| product | barrier (kcal/mol) |
|---|---|
| C=S.CC(=O)O.CC=O | 25 |
| CC(O)(CC=O)OCS | 26 |
| C=COC(C)(O)OCS | 39 |
| CC(=O)OCSC(C)O | 41 |
| C=COC(C)=O.OCS | 42 |
| C=C(OCS)OC(C)O | 45 |

Start: C=CO.CC(=O)OCC(N)=O

| product | barrier (kcal/mol) |
|---|---|
| CC(O)(CC=O)OCC(N)=O | 25 |
| CC(=O)OCC(N)(O)CC=O | 27 |
| C=COC(C)(O)OCC(N)=O | 38 |
| CC(=O)OC(C[CH-][OH2+])C(N)=O | 82 |